Computed barriers for different R in [R]C1C=CNC=C1 (retro-[4+2] cycloaddition) (gas phase, electronic energies; products apart; closed-shell steps only; lowest routes found; from a machine-learned potential, ±3 kJ/mol)

R = isopropyl: CC(C)C1C=CNC=C1 → C#C.CC(C)/C=C\C=N

barrier, reaction energy (kJ/mol)
- dihydroxyboryl  319  +206
- acetamido  337  +208
- 2-oxopropyl  350  +248
- methyl  357  +239
- isopropyl  358  +241
- vinyl  360  +223
- carboxymethyl  360  +249
- 4-chlorophenyl  361  +239
- methoxymethyl  361  +249
- 2-hydroxyethyl  362  +236
- difluoromethyl  363  +268
- 4-cyanophenyl  363  +246
- dimethylphosphino  364  +244